Isomers by computed energy, kJ/mol (electronic energies, gas phase; best shapes found)

O/N=C/COCF  0
C=C(NO)OCF  35 ± 2
CC(N=O)OCF  41 ± 2
ON1CC1OCF  82 ± 2

CCCC(C)(Cl)C(=O)NC=N  0
CCCC(C)(Cl)C(=O)/N=C/N  2 ± 3
CCCC(C)(Cl)/C(O)=N\C=N  72 ± 3
C=NOC(=N)C(C)(Cl)CCC  219 ± 3

N=CC([S-])=C=[N+]=S  0
S=NC1=NCC1=S  114 ± 9
S=NC1=C([S-])C=[NH+]1  131 ± 9

COP(=O)(CF)OC  0
COP1(F)(OC)CO1  81 ± 2
COP1(O)(CF)CO1  190 ± 2
COP(O)(=CF)OC  203 ± 2

C=NC(N)(NC=O)OCC  0
C=NC(N)(/N=C\O)OCC  37 ± 3
CCOC1(N)N=CON1C  135 ± 3

COP(=O)(O)CSC  0
COP(=O)(CS)OC  55 ± 2
COCP(=O)(S)OC  146 ± 2
COP(O)(=CS)OC  200 ± 2
COP1(O)(CS)CO1  251 ± 2

CC1(C)O[C@@H](N)O[C@@H]1F  0
CC1(C)ONCOC1F  185 ± 3
C=NOC(C)(C)C(O)F  186 ± 3
C=C(C)C(F)OCNO  239 ± 3